Calculated start, saddle point and product (electronic energies, gas phase; from a machine-learned potential, ±3 kJ/mol)

C[C@@H](CF)[C@H](CCl)NO → CC(CF)C(=N)CCl.O (loss of water)

Reactant (Å):
C -1.511 -1.380 0.046
C -0.397 -0.564 -0.606
C -1.020 0.207 -1.756
F -0.067 0.749 -2.610
C 0.273 0.363 0.414
C 1.372 1.258 -0.146
Cl 2.744 0.291 -0.767
N 0.738 -0.444 1.540
O 1.271 0.463 2.524
H -1.988 -2.030 -0.686
H -1.129 -1.988 0.859
H -2.276 -0.718 0.459
H 0.355 -1.237 -1.024
H -1.642 -0.455 -2.355
H -1.633 1.030 -1.384
H -0.494 1.033 0.817
H 1.772 1.882 0.645
H 1.021 1.866 -0.971
H 1.565 -0.947 1.225
H 0.773 0.229 3.309

Transition state (Å), 256 kJ/mol above it:
C -1.054 -1.751 -0.037
C -0.352 -0.573 -0.698
C -1.392 0.359 -1.285
F -0.776 1.443 -1.903
C 0.595 0.177 0.239
C 1.879 0.666 -0.366
Cl 3.017 -0.701 -0.685
N 0.602 -0.217 1.557
O -0.034 1.515 2.116
H -1.699 -2.256 -0.755
H -0.326 -2.465 0.337
H -1.661 -1.427 0.808
H 0.256 -0.950 -1.525
H -1.995 -0.146 -2.039
H -2.043 0.757 -0.504
H 0.032 1.235 0.773
H 2.404 1.347 0.300
H 1.703 1.148 -1.322
H 1.484 0.027 2.009
H -0.912 1.418 2.512

Product (Å), at -146 kJ/mol:
C -0.919 -1.579 -0.117
C -0.110 -0.477 -0.795
C -1.027 0.650 -1.233
F -0.275 1.623 -1.892
C 0.968 0.086 0.104
C 2.330 0.264 -0.504
Cl 3.032 -1.335 -0.888
N 0.694 0.422 1.301
O -2.073 0.903 2.004
H -1.628 -2.010 -0.824
H -0.259 -2.372 0.230
H -1.472 -1.188 0.733
H 0.373 -0.880 -1.687
H -1.777 0.284 -1.933
H -1.511 1.119 -0.379
H -1.121 0.723 1.962
H 3.011 0.762 0.180
H 2.260 0.816 -1.438
H 1.512 0.800 1.774
H -2.279 0.993 2.935

Bond lengths, start to saddle to product (Å; atoms in order): C5–H16 1.10, 1.31, 2.87; N8–O9 1.44, 1.93, 2.89; O9–H16 2.52, 1.37, 0.97